[4+2] cycloaddition, calculated (gas phase, electronic energies; relative to separate molecules; from a machine-learned potential)

(barrier, reaction energy; kJ/mol)
C=C(N)/C=C\S.FCC#CN=S>>C=C(N)[C@H]1SN=C=C(CF)[C@H]1S  30 ± 9  -188 ± 9
F/C(Cl)=C\S.N=CC#CN=S>>N=CC1=C=NS[C@](F)(Cl)[C@H]1S  40 ± 9  -183 ± 9
C=C(S)N=N.Clc1coc(Cl)n1>>N=N[C@]1(S)C[C@]2(Cl)N=C(Cl)[C@H]1O2  78 ± 4  -67 ± 4
C=C(S)N=N.Clc1coc(Cl)n1>>SC1=NN[C@]2(Cl)N=C(Cl)O[C@@H]2C1  93 ± 4  -179 ± 4
C=C(S)N=N.Clc1coc(Cl)n1>>C=C(S)N1N[C@]2(Cl)N=C(Cl)[C@H]1O2  95 ± 4  -13 ± 4
C=C(S)N=N.Clc1coc(Cl)n1>>SC1=NN[C@H]2OC(Cl)=N[C@@]2(Cl)C1  101 ± 4  -188 ± 4
C=C(S)N=N.Clc1coc(Cl)n1>>C=C(S)N1N[C@H]2O[C@]1(Cl)N=C2Cl  103 ± 4  -6 ± 4
C=C(O)C1=CC1.ClC1=CCCC1>>OC1=C2C[C@H]2[C@]2(Cl)CCC[C@@H]2C1  106 ± 4  -199 ± 4
O=C=NC1=CC1.PCC/C=C\S>>O=C1N=C2C[C@H]2[C@H](S)[C@@H]1CCP  115 ± 4  -141 ± 4
C#CC1[SH+][BH-]1C.c1ccoc1>>C[BH-]1[SH+]C1C1=CC2C=CC1O2  116 ± 3  -61 ± 3